Computed reactions and their energies (gas phase, no zero-point energy; products apart; ±0.03 eV)

CCC(=S)SC(O)CC

| product | reaction energy (eV) | kind |
|---|---|---|
| CCC(=S)S.CCC=O | 0.82 |  |
| CC[C@H]1SO[C@H](CC)S1 | 0.57 |  |